Computed activation energies (electronic energies, gas phase)

CC=C=C1CS1
  C=C1S/C1=C/C   barrier 35 ± 2 kcal/mol  ([1,3] shift of a group)
  CC=C=C=CS   barrier 46 ± 1 kcal/mol
  C=CC#CCS   barrier 46 ± 1 kcal/mol
  CC#C[C-]1C[SH+]1   barrier 77 ± 1 kcal/mol  ([1,4] hydrogen shift)